Computed reactions and their energies (gas phase, electronic energies; reactants and products apart; machine-learned potential, ±0.02 eV)

reaction, reaction energy (eV)
O=CF.O=CO -> O=COC(O)F | -0.21
O=CF.O=CO -> F.O=COC=O | 0.17
O=CF.O=CO -> F.O=CC(=O)O | 0.20
O=CF.O=CO -> O=C(F)OCO | -0.31
O=CF.O=CO -> O.O=CC(=O)F | 0.60
O=CF.O=CO -> O=C(O)C(O)F | -0.37
CP(C)C=O.c1ccoc1 -> CP(C)[C@H]1O[C@H]2C=C[C@@H]1O2 | 0.13
CP(C)C=O.c1ccoc1 -> CP(C)C(=O)C1C=CCO1 | -0.44
CP(C)C=O.c1ccoc1 -> CP(C=O)CC1C=CCO1 | -0.13
CP(C)C=O.c1ccoc1 -> CP(C)C(O)c1ccoc1 | -0.68
CP(C)C=O.c1ccoc1 -> CPC.O=Cc1ccco1 | -0.10
CP(C)C=O.c1ccoc1 -> CP(C)[C@H](O)[C@H]1C=C=CO1 | 2.34
C=C(C)c1ccco1.C=CC(=C)C -> C=C(C)[C@]12CC(C)=CC[C@H]1C=CO2 | -0.92
CCC=O.CN -> CCC(O)NC | -0.58
CCC=O.CN -> CCC(=O)NC.[H][H] | -0.32
CCC=O.CN -> CC.CNC=O | -0.67
CCC=O.CN -> CCC(O)CN | -0.74
CCC=O.CN -> CC.NCC=O | -0.07
FB(F)F.O=CS -> FB(F)S.O=CF | 1.22
FB(F)F.O=CS -> F.O=CSB(F)F | 0.94
N#CCc1ccco1.S -> N#CCC1(S)C=CCO1 | -0.04
N#CCc1ccco1.S -> N#CCC1=CC(S)CO1 | -0.12
N#CCc1ccco1.S -> N=C(S)Cc1ccco1 | -0.31
N#CCc1ccco1.S -> N#CCC1(S)CC=CO1 | -0.13
N#CCc1ccco1.S -> N#CCC1=CCC(S)O1 | -0.21
N#CCc1ccco1.S -> SN[C]Cc1ccco1 | 2.02